Calculated reactions, lowest barriers found (electronic energies, gas phase; reactants and products apart; closed-shell steps only; from a machine-learned potential, ±0.6 kcal/mol)

Reactions of CCOC#CN1CN1C
→ C=NCN=C=COCC: Ea = 14.2 kcal/mol, energy change -46.1 kcal/mol

---

Reactions of C=C(O)B(C)O.CN(O)C1NS1
→ C/[B-](O)=C(/[OH2+])CCN(O)C1NS1: Ea = 89.4 kcal/mol, energy change +41.0 kcal/mol  (addition)

---

Reactions of CC1=CCN=C=C1CN
→ C=C/C(C)=C(\C#N)CN: Ea = 10.7 kcal/mol, energy change -47.1 kcal/mol  (ring opening)

---

Reactions of O/C=C1\NNCC1(O)S
→ O.O/C=C1\NNCC1=S: Ea = 38.5 kcal/mol, energy change +5.1 kcal/mol  (loss of water)
→ O=C1CNN/C1=C\O.S: Ea = 40.4 kcal/mol, energy change +6.3 kcal/mol  (loss of hydrogen sulfide)
→ O.O=CC1=C(S)CNN1: Ea = 71.5 kcal/mol, energy change +4.1 kcal/mol  (loss of water)

---

Reactions of C#CC(C)(C)PCBN
→ C=C=C(C)C.NBC=P: Ea = 36.7 kcal/mol, energy change +22.4 kcal/mol
→ CC1(C)[C-]=C[PH+]1CBN: Ea = 43.7 kcal/mol, energy change +38.6 kcal/mol  (ring closure (ring of 4))
→ CC1(C)C=CB(N)CP1: Ea = 49.0 kcal/mol, energy change -42.8 kcal/mol
→ CC1(C)C=CNBCP1: Ea = 86.9 kcal/mol, energy change -24.0 kcal/mol

---

Reactions of C=CCC(N)NC(C)=S
→ C=CCC=N.CC(=N)S: Ea = 39.1 kcal/mol, energy change +30.9 kcal/mol
→ C=CCC([NH3+])/N=C(/C)[S-]: Ea = 40.6 kcal/mol, energy change +19.2 kcal/mol  ([1,3] hydrogen shift)
→ C=CCC(N)/N=C(\C)S: Ea = 40.8 kcal/mol, energy change +15.3 kcal/mol  ([1,3] hydrogen shift)
→ CC1=N[C@H](N)C[C@@H](C)S1: Ea = 54.6 kcal/mol, energy change -10.9 kcal/mol
→ C[C@]1(S)CC=C[C@@H](N)N1: Ea = 56.4 kcal/mol, energy change +0.9 kcal/mol
→ C=CC.CC(=S)NC=N: Ea = 56.6 kcal/mol, energy change +16.1 kcal/mol  (loss of propene)
→ CC1=NC(N)CCCS1: Ea = 58.2 kcal/mol, energy change -3.0 kcal/mol
→ C=CCC=N.CC(N)=S: Ea = 64.6 kcal/mol, energy change +20.9 kcal/mol
→ C.C=CCC(N)N=C=S: Ea = 93.8 kcal/mol, energy change +14.8 kcal/mol  (loss of methane)